Calculated start, saddle point and product (electronic energies, gas phase; from a machine-learned potential, ±0.015 eV)

C#CC(C)(C#C)CO → C#CC(C)=C=C.C=O (loss of formaldehyde)

Reactant (Å):
C -1.2 -2.2 0.8
C -0.6 -1.2 0.4
C 0.2 -0.0 -0.0
C 0.9 0.6 1.2
C 1.1 -0.4 -1.1
C 1.9 -0.6 -2.0
C -0.9 1.0 -0.6
O -1.9 1.3 0.3
H -1.8 -3.0 1.1
H 0.2 0.9 1.9
H 1.5 1.5 0.8
H 1.6 -0.1 1.6
H 2.6 -0.9 -2.7
H -0.3 1.9 -0.9
H -1.3 0.5 -1.6
H -2.4 0.6 0.5

Transition state (Å), 1.92 eV above it:
C -1.7 -1.5 0.9
C -0.5 -1.2 0.5
C 0.4 -0.2 0.1
C 1.2 0.5 1.1
C 1.1 -0.5 -1.1
C 1.7 -0.7 -2.2
C -1.1 1.0 -0.6
O -2.2 0.9 -0.0
H -2.2 -2.2 1.3
H 0.5 0.8 1.9
H 1.6 1.4 0.7
H 2.0 -0.0 1.5
H 2.2 -0.8 -3.1
H -0.5 1.9 -0.3
H -1.0 0.7 -1.6
H -2.2 -0.3 0.4

Product (Å), at 0.50 eV:
C -1.8 -1.3 0.8
C -0.6 -0.9 0.6
C 0.6 -0.4 0.4
C 1.5 0.3 1.4
C 1.2 -0.6 -0.9
C 1.8 -0.7 -2.0
C -1.5 1.4 -1.2
O -2.6 1.5 -0.7
H -2.0 -2.3 1.2
H 0.9 0.3 2.4
H 1.7 1.3 1.1
H 2.4 -0.2 1.6
H 2.2 -0.8 -3.0
H -0.6 2.1 -0.9
H -1.2 0.7 -1.9
H -2.6 -0.7 0.7

Changing bonds at start, saddle and product (Å; atoms numbered as listed): C3–C7 1.55, 2.08, 3.21; O8–H16 0.96, 1.26, 2.58; C1–H16 2.94, 1.32, 1.08